Lowest calculated barriers found (gas phase, no zero-point energy; reactants and products apart; closed-shell steps only)

reactant: CC1(C)CC1C(N)=O
product: CC1(C)CC1C(=N)O
barrier: 189 ± 2 kJ/mol
reaction energy: 54 ± 2 kJ/mol

reactant: CC1(C)CC1C(N)=O
product: C=C(C)C/C=C(/N)O
barrier: 191 ± 2 kJ/mol
reaction energy: 78 ± 2 kJ/mol

reactant: CC1(C)CC1C(N)=O
product: CC1(C)CC=C(N)O1
barrier: 232 ± 9 kJ/mol
reaction energy: 26 ± 2 kJ/mol

reactant: CC1(C)CC1C(N)=O
product: CC1(C)C=C(N)OC1
barrier: 251 ± 2 kJ/mol
reaction energy: 46 ± 2 kJ/mol

reactant: CC1(C)CC1C(N)=O
product: CC(C)(C)C1OC1=N
barrier: 291 ± 2 kJ/mol
reaction energy: 133 ± 2 kJ/mol

reactant: CC1(C)CC1C(N)=O
product: CC(C)CC1OC1=N
barrier: 311 ± 3 kJ/mol
reaction energy: 143 ± 2 kJ/mol

* * *

reactant: C/C=[N+](/C)c1cp[bH-]o1
product: C=CN(C)C1C=PBO1
barrier: 146 ± 3 kJ/mol
reaction energy: -29 ± 3 kJ/mol

reactant: C/C=[N+](/C)c1cp[bH-]o1
product: C/C=[N+](/C)C1=C=[PH]=[BH-]O1
barrier: 276 ± 3 kJ/mol
reaction energy: 180 ± 3 kJ/mol

reactant: C/C=[N+](/C)c1cp[bH-]o1
product: C/C=[N+](/C)C=C=[P-].[BH-]#[O+]
barrier: 383 ± 3 kJ/mol
reaction energy: 104 ± 3 kJ/mol

* * *

reactant: CC[C@@H](F)[C@@H]1CCN1
product: C/C=C/C1CCN1.F
barrier: 247 ± 2 kJ/mol
reaction energy: 57 ± 2 kJ/mol

reactant: CC[C@@H](F)[C@@H]1CCN1
product: C=CC(F)CC.C=N
barrier: 270 ± 9 kJ/mol
reaction energy: 65 ± 2 kJ/mol

* * *

reactant: C=C1NNC1O.CCC(O)=C=S
product: C=C1C(O)N[NH+]1/C([S-])=C(/O)CC
barrier: 26 ± 4 kJ/mol
reaction energy: -77 ± 4 kJ/mol

reactant: C=C1NNC1O.CCC(O)=C=S
product: C=C1NNC1[OH+]/C([S-])=C(/O)CC
barrier: 71 ± 4 kJ/mol
reaction energy: 50 ± 4 kJ/mol

* * *

reactant: CC(C)=C(C=O)C(=O)F
product: C=C(C)/C(=C\O)C(=O)F
barrier: 104 ± 3 kJ/mol
reaction energy: 6 ± 3 kJ/mol

reactant: CC(C)=C(C=O)C(=O)F
product: CC1(C)OC(F)=C1C=O
barrier: 207 ± 3 kJ/mol
reaction energy: 117 ± 3 kJ/mol

reactant: CC(C)=C(C=O)C(=O)F
product: C=C(C)C(=C=O)C=O.F
barrier: 211 ± 3 kJ/mol
reaction energy: 102 ± 3 kJ/mol

reactant: CC(C)=C(C=O)C(=O)F
product: CC1COC=C1C(=O)F
barrier: 231 ± 3 kJ/mol
reaction energy: -19 ± 3 kJ/mol

* * *

reactant: C[BH-](C)[O+]1CC1B(O)O
product: CB(C)OCCB(O)O
barrier: 185 ± 3 kJ/mol
reaction energy: -259 ± 3 kJ/mol

reactant: C[BH-](C)[O+]1CC1B(O)O
product: CB(C)OC(C)B(O)O
barrier: 199 ± 3 kJ/mol
reaction energy: -276 ± 3 kJ/mol